Computed reactions, easiest found (gas phase, no zero-point energy; reactants and products apart; closed-shell steps only; from a machine-learned potential)

Reactions of C=CC(C)(Cl)CNC

| product | barrier (kJ/mol) | reaction energy (kJ/mol) |
|---|---|---|
| C=C/C(C)=C\NC.Cl | 213 ± 3 | 49 ± 2 |
| C/C=C(\C)Cl.C=NC | 215 ± 2 | 79 ± 2 |
| CN[C@@H]1[C@@H](C)[C@]1(C)Cl | 283 ± 2 | 27 ± 2 |

---

Reactions of C=C(C(C)CC)N(C)CC

| product | barrier (kJ/mol) | reaction energy (kJ/mol) |
|---|---|---|
| C=C.CCC(C)/C(C)=N/C | 236 ± 3 | 60 ± 3 |
| [CH-]=C(C(C)CC)[NH+](C)CC | 276 ± 3 | 252 ± 3 |
| CCN(C)[C@@H]1CCC[C@@H]1C | 457 ± 4 | -47 ± 3 |

---

Reactions of C[C@@H](CCN)[C@@H](O)Cl

| product | barrier (kJ/mol) | reaction energy (kJ/mol) |
|---|---|---|
| CC(C=O)CCN.Cl | 140 ± 2 | 45 ± 2 |
| C=C[C@H](C)[C@@H](O)Cl.N | 294 ± 2 | 55 ± 2 |
| C[C@H](Cl)[C@H](O)CCN | 303 ± 2 | -14 ± 2 |
| CCCCN.O=CCl | 372 ± 2 | 58 ± 2 |

---

Reactions of CC1=C[C@@H](C)CC=N[C@]1(C)Cl

| product | barrier (kJ/mol) | reaction energy (kJ/mol) |
|---|---|---|
| CC1=CC(C)=C(C)N=CC1.Cl | 132 ± 3 | 12 ± 3 |
| CC1=CC(C)C=CN=C1C.Cl | 135 ± 3 | 29 ± 3 |

---

Reactions of C/C=C1\OC=NC(C)SC1=O

| product | barrier (kJ/mol) | reaction energy (kJ/mol) |
|---|---|---|
| C=C/N=C\O/C(=C\C)C(O)=S | 208 ± 3 | 73 ± 3 |
| C=CC(=O)C(=O)SC(C)N=C | 270 ± 3 | 31 ± 3 |

---

Reactions of C=N[C@@]1(O)NCO[C@H]1O

| product | barrier (kJ/mol) | reaction energy (kJ/mol) |
|---|---|---|
| C=NC(=O)C(O)OCN | 149 ± 3 | 20 ± 3 |
| C=NC(O)(C=O)NCO | 191 ± 3 | 31 ± 3 |
| C=NC(O)(N=C)C(O)O | 211 ± 3 | 34 ± 3 |
| C=NC1=NCOC1O.O | 218 ± 3 | 41 ± 3 |
| C=N.O=C1NCOC1O | 251 ± 3 | 24 ± 3 |

---

Reactions of C=[B-](S)C#[O+]

| product | barrier (kJ/mol) | reaction energy (kJ/mol) |
|---|---|---|
| C=BS.[C-]#[O+] | 78 ± 2 | 70 ± 2 |
| CB([S-])C#[O+] | 193 ± 2 | -77 ± 2 |
| OC1=CB1S | 319 ± 2 | 30 ± 1 |

---

Reactions of CC1(CO)CCN1

| product | barrier (kJ/mol) | reaction energy (kJ/mol) |
|---|---|---|
| C=C(C)CO.C=N | 260 ± 9 | 81 ± 2 |
| CC1=NCC1.CO | 351 ± 9 | 94 ± 2 |

---

Reactions of CCC(=O)[C@@H]1PC[C@H]1C

| product | barrier (kJ/mol) | reaction energy (kJ/mol) |
|---|---|---|
| CCC1=CC(C)CPO1 | 199 ± 3 | -49 ± 3 |
| CC/C(O)=C/C(C)C=P | 266 ± 3 | 75 ± 3 |
| CC1C=PC1.CCC=O | 273 ± 3 | 133 ± 3 |
| C=CC.CCC(=O)C=P | 278 ± 9 | 136 ± 3 |
| CC/C(O)=C1\PCC1C | 302 ± 3 | 51 ± 3 |
| C=CC.CCC12C=[PH]1O2 | 320 ± 3 | 144 ± 3 |

---

Reactions of CCOC1(C)CO1

| product | barrier (kJ/mol) | reaction energy (kJ/mol) |
|---|---|---|
| CCOC(C)C=O | 187 ± 1 | -58 ± 1 |
| C=C(CO)OCC | 217 ± 1 | -34 ± 1 |
| CCOCC(C)=O | 273 ± 1 | -75 ± 1 |
| C=C.CC1(O)CO1 | 287 ± 1 | 73 ± 1 |
| C[C@@H]1O[C@@]1(C)CO | 303 ± 1 | -28 ± 1 |
| C=C1CO1.CCO | 325 ± 1 | 135 ± 1 |

---

Reactions of COn1cnc(Br)c1.FC1(F)C=CC1

| product | barrier (kJ/mol) | reaction energy (kJ/mol) |
|---|---|---|
| CON1[C@@H]2C(Br)=N[C@H]1[C@H]1[C@@H]2CC1(F)F | 87 ± 4 | -108 ± 4 |
| CON1CN=C(Br)C1C1=CCC1(F)F | 215 ± 4 | -34 ± 4 |

---

Reactions of C=CN(CC)COCC

| product | barrier (kJ/mol) | reaction energy (kJ/mol) |
|---|---|---|
| C/C=N/COCC.C=C | 239 ± 3 | 77 ± 3 |
| C=C.C=CN(CC)CO | 302 ± 3 | 74 ± 3 |
| C=CN(C=O)CC.CC | 364 ± 3 | -58 ± 3 |
| CCN1CO[C@@H](C)[C@H]1C | 367 ± 3 | -65 ± 3 |